Computed reactions and their energies (electronic energies, gas phase; reactants and products apart; closed-shell steps only)

reaction, reaction energy (kJ/mol)
ON1C=CC1.O[C@H]1C[C@@H](F)C1>>ON1CC[C@@H]1O[C@H]1C[C@@H](F)C1,-126 ± 3
ON1C=CC1.O[C@H]1C[C@@H](F)C1>>ON1CC(O[C@H]2C[C@@H](F)C2)C1,-98 ± 3
CC(S)C=C=O.CC[C@@H]1O[C@H]1N>>CC[C@@H]1O[C@H]1NC(=O)C[C@@H](C)S,-168 ± 4
CC(S)C=C=O.CC[C@@H]1O[C@H]1N>>CC[C@@H]1[C@H]([C@@H](C)S)C(=O)O[C@H]1N,-281 ± 4
CC(S)C=C=O.CC[C@@H]1O[C@H]1N>>C[C@@H](S)[C@H](C=O)CC[C@@H]1O[C@H]1N,-93 ± 4
C/N=N/C(O)Br.N=C=C1NS1>>CNN(C(=N)C1=NS1)C(O)Br,-181 ± 3
C/N=N/C(O)Br.N=C=C1NS1>>CN1C(=N)[C-]2N[S+]2N1C(O)Br,19 ± 3
C/N=N/C(O)Br.N=C=C1NS1>>C=NN(C(=N)[C@@H]1NS1)[C@@H](O)Br,-206 ± 3
C/C=C(/C)N1C=CO1.NSC(O)=S>>CCC(C)(SC(=O)SN)N1C=CO1,-104 ± 4
C1=C2CCP2C1.OCOC(O)Cl>>O[C@@H](Cl)OCO[C@H]1CP2CC[C@H]12,-173 ± 4
C=C(N)[C@](C)([C@H](C)F)[C@@H](C)N>>C/C(N)=C(/C)C(C)F.C=CN,76 ± 3
C=C(N)[C@](C)([C@H](C)F)[C@@H](C)N>>C=C[C@](C)(C(=C)N)[C@H](C)F.N,71 ± 3
C=C(N)[C@](C)([C@H](C)F)[C@@H](C)N>>C=C(N)[C@H](C)[C@H](C)F.CC=N,64 ± 3
C/C=C/OF>>CC(F)C=O,-354 ± 2
O=C1SC1(F)CF>>FCC(F)=S.[C-]#[O+],-22 ± 2
O=C1SC1(F)CF>>FCC1(F)OC1=S,55 ± 2
O=C1SC1(F)CF>>O=C(F)C(=S)CF,-58 ± 2
O=C1SC1(F)CF>>O=C(S)/C(F)=C/F,-21 ± 2
O=C1SC1(F)CF>>O=C(CF)C(F)=S,-19 ± 2
O=C1SC1(F)CF>>O=C(F)C1(F)CS1,-73 ± 2
O=C=C=C(Cl)OCS>>C=S.O=C=CC(=O)Cl,-36 ± 2
O=C=C=C(Cl)OCS>>O=C(Cl)C#COCS,48 ± 2
O=C=C=C(Cl)OCS>>O=C=C(CS)C(=O)Cl,-151 ± 2
O=C=C=C(Cl)OCS>>C=S.O=C=C=C(O)Cl,79 ± 2
O=C=C=C(Cl)OCS>>O=CC#CCl.O=CS,95 ± 2
C=CC(N)SN.SC=C=C1CO1>>NS/C(N)=C/CC(S)/C=C1/CO1,-188 ± 4
O=C1SNC1F.S=C=C1C=CO1>>F[C@@H]1NS[C@@]12OC(=S)C1=C[C@H]2O1,34 ± 4
O=C1SNC1F.S=C=C1C=CO1>>F[C@@H]1NS[C@]12OC(=S)C1=C[C@@H]2O1,41 ± 4
C=C(C)C(=S)[C@@H](C)[C@@H](C)N>>C=C(C)C=S.C=CC(C)N,102 ± 3
C=C(C)C(=S)[C@@H](C)[C@@H](C)N>>C.C=C(C)C(=S)C(C)C=N,59 ± 3